Calculated reaction energies (gas phase, electronic energies; products apart; closed-shell steps only; ±0.02 eV)

reaction, reaction energy (eV)
COC(=O)C(N)CC(F)F -> COC(=O)C(N)/C=C/F.F | +1.03
COC(=O)C(N)CC(F)F -> CO/C(O)=C(\N)CC(F)F | +1.13
COC(=O)C(N)CC(F)F -> CO.O=C1NC1CC(F)F | +2.37
COC(=O)C(N)CC(F)F -> CC(F)F.COC(=O)C=N | +0.89
COC(=O)C(N)CC(F)F -> C=O.NC([C]O)CC(F)F | +3.60
CC(=O)CC(N)CO -> C[C@]1(O)C[C@@H](N)CO1 | -0.10
CC(=O)CC(N)CO -> C=C(C)O.N=CCO | +1.34
CC(=O)CC(N)CO -> C/C(O)=C/C(N)CO | +0.34
CC(=O)CC(N)CO -> C/C(O)=C\C(N)CO | +0.70
CC(=O)CC(N)CO -> C=C(O)CC(N)CO | +0.55
CC(=O)CC(N)CO -> C=C(N)CC(C)=O.O | +0.35
CC(=O)CC(N)CO -> C=C(C)OC(N)CO | +0.64
CC(=O)CC(N)CO -> C=O.CC(=O)CCN | +0.99